Computed barriers and reaction energies (gas phase, electronic energies; reactants and products apart; closed-shell steps only; from a machine-learned potential)

CC[C@:1]1([Cl:2])[O:3][C@@H:4]1OC → CC[C:1](=[O:3])[CH:4](OC)[Cl:2] (rearrangement): broken C1–Cl2, O3–C4; formed Cl2–C4; activation energy 25.0 ± 0.6 kcal/mol; ΔE -19.3 ± 0.6 kcal/mol

CC[C@:1]1(Cl)[O:2][C@@H:3]1[O:4]C → CC[C:1](Cl)([CH:3]=[O:2])[O:4]C (rearrangement): broken C1–O2, C3–O4; formed C1–O4; activation energy 51.6 ± 0.6 kcal/mol; ΔE -15.7 ± 0.6 kcal/mol

CO[C@@H]1[C@:2](Cl)([CH2:1]C)[O:3]1 → COC(/[C:2](Cl)=[CH:1]/C)[OH:3] (rearrangement): broken C1–H4, C2–O3; formed O3–H4; activation energy 58.9 ± 0.6 kcal/mol; ΔE -10.9 ± 0.6 kcal/mol

CC[C@]1(Cl)[O:1][C@@H:2]1O[CH3:3] → CC[C@](Cl)([OH:1])[C@H:2]1O[CH2:3]1 (rearrangement): broken O1–C2, C3–H4; formed O1–H4, C2–C3; activation energy 70.2 ± 0.6 kcal/mol; ΔE -6.6 ± 0.6 kcal/mol

C[C:1]1(C)[O:2][NH:3][CH2:4][PH:5]1 → C[C:1](C)=[O:2].[NH:3]=[CH:4][PH2:5] (loss of acetone): broken C1–P5, O2–N3, C4–H6; formed P5–H6; activation energy 47.6 ± 2.1 kcal/mol; ΔE -12.8 ± 0.5 kcal/mol

C[C:1]1(C)[O:2]NC[PH:3]1 → C[C:1](C)=[P:3]CN[OH:2] (rearrangement): broken C1–O2, P3–H4; formed O2–H4; activation energy 58.4 ± 0.5 kcal/mol; ΔE 12.0 ± 0.5 kcal/mol

C[C:1]1([CH3:2])PCN[O:3]1 → C[C:1](PCN[OH:3])=[CH2:2] (rearrangement): broken C1–O3, C2–H4; formed O3–H4; activation energy 66.8 ± 0.5 kcal/mol; ΔE 13.6 ± 0.5 kcal/mol

CN(C)[C:2](C)=[S:3].CSC(C)(C)[NH2:1] → CSC(C)(C)[NH:1][C:2](C)(N(C)C)[SH:3] (addition): broken N1–H4; formed N1–C2, H4–S3; activation energy 37.2 ± 0.9 kcal/mol; ΔE 9.2 ± 0.8 kcal/mol

C[C@H]1[C@@H]([CH:3]=[O:4])C[CH2:2]N=[CH:1]1 → C[C@H]1[C@@H]2C[CH:2]=N[C@H:1]1[O:4][CH2:3]2 (rearrangement): broken C2–H5; formed C1–O4, C3–H5; activation energy 52.8 ± 0.6 kcal/mol; ΔE -1.8 ± 0.6 kcal/mol

C[C@@H]1CC[C@H](C)[C@:1]([OH:2])([F:3])C1 → C[C@@H]1CC[C@H](C)[C:1](=[O:2])C1.[FH:3] (loss of hydrogen fluoride): broken C1–F3, O2–H4; formed F3–H4; activation energy 41.4 ± 0.7 kcal/mol; ΔE 10.3 ± 0.7 kcal/mol

C[C@@H]1CC[C@H:1](C)[C@@:2](F)([OH:3])C1 → CC1CC[C:1](C)=[C:2](F)C1.[OH2:3] (loss of water): broken C1–H4, C2–O3; formed O3–H4; activation energy 79.8 ± 0.7 kcal/mol; ΔE 20.1 ± 0.7 kcal/mol

C[C@@H]1CC[C@H:1](C)[C@@:2](F)([OH:3])C1 → CC(CC[CH2:1]C)C[C:2](F)=[O:3] (rearrangement): broken C1–C2, O3–H4; formed C1–H4; activation energy 86.6 ± 0.7 kcal/mol; ΔE 4.9 ± 0.7 kcal/mol

C[C@H]1CC[C@@H](C)[CH2:3][C@:1]1(F)[OH:2] → CC(CCC(C)[CH3:3])[C:1](F)=[O:2] (rearrangement): broken C1–C3, O2–H4; formed C3–H4; activation energy 89.0 ± 0.7 kcal/mol; ΔE 4.3 ± 0.7 kcal/mol

C=[C:1]=C(C)[C@:2](C)([C@H](O)[SiH3])[O:3][CH3:4] → C=[CH:1]/C(C)=[C:2](\C)C(O)[SiH3].[O:3]=[CH2:4] (loss of formaldehyde): broken C2–O3, C4–H5; formed C1–H5; activation energy 50.5 ± 0.8 kcal/mol; ΔE 1.9 ± 0.8 kcal/mol